Easiest reactions found, calculated (gas phase, no zero-point energy; reactants and products apart; closed-shell steps only; machine-learned potential)

product, barrier, reaction energy (kJ/mol)

CO/C(C)=C(/F)C(C)N=O
CO/C(C)=C(F)\C(C)=[NH+]/[O-]	190 ± 3	-31 ± 3
C=C(OC)[C@@]1(F)[C@@H](C)N1O	236 ± 3	+23 ± 3
CO[C@@]1(C)ON=C(C)[C@@H]1F	241 ± 3	-153 ± 3
CC(=O)[C@@](C)(F)[C@H](C)N=O	251 ± 9	-118 ± 3
CO/C(C)=C(F)\C(C)=N\O	275 ± 3	-69 ± 3

* * *

CO[C@@H](C(F)=C=O)[C@@H](O)[SiH3]
CO[C@H]1C(F)=C(O)O[C@H]1[SiH3]	150 ± 3	-76 ± 3
CO[C@@H]1[C@H]([SiH3])OC(=O)[C@H]1F	159 ± 3	-177 ± 3
C=O.O=C/C(F)=C\C(O)[SiH3]	184 ± 3	-19 ± 3
CO/C=C(/F)C=O.O=C[SiH3]	199 ± 3	+32 ± 3
C=O.O=C/C(F)=C/C(O)[SiH3]	200 ± 3	-19 ± 3
CO/C=C(\F)C=O.O=C[SiH3]	216 ± 3	+20 ± 3

* * *

CC#CC(C)(CN)NN
CC#CN.CC(=N)CN	308 ± 3	-10 ± 3
CC1NCC2(C)[C-]1[NH+]2N	339 ± 9	+133 ± 3
CC1=CC(C)(NN)CN1	361 ± 3	-117 ± 3
C=N.CC#CC(C)NN	423 ± 3	+101 ± 3

* * *

Br[C@]12C[Si@H]1C2.C#CC(Br)=C=C
C=C=C(Br)C(=C)[Si@]12C[C@@]1(Br)C2	113 ± 3	-198 ± 3